Calculated barriers (gas phase, no zero-point energy; relative to separate molecules; ±0.9 kcal/mol)

CCC[O:1][C:2](=O)OC.C[NH:3]C → CCC[OH:1].CO[C:2](=O)[N:3](C)C (exchange): broken O1–C2, N3–H4; formed O1–H4, C2–N3; barrier 34.7 kcal/mol

CCCO[C:1](=O)[O:2]C.C[NH:3]C → CCCO[C:1](=O)[N:3](C)C.C[OH:2] (exchange): broken C1–O2, N3–H4; formed C1–N3, O2–H4; barrier 35.9 kcal/mol

CC#CC[O:1][C:2](=O)OC.F[B:3](F)[F:4] → CC#CC[O:1][B:3](F)F.CO[C:2](=O)[F:4] (exchange): broken O1–C2, B3–F4; formed O1–B3, C2–F4; barrier 38.0 kcal/mol

CC#C[CH2:1][O:2]C(=O)OC.F[B:3](F)[F:4] → CC#C[CH2:1][F:4].COC(=O)[O:2][B:3](F)F (exchange): broken C1–O2, B3–F4; formed C1–F4, O2–B3; barrier 39.7 kcal/mol

C[O:3][C:1](OC[C:4]#[C:5]C)=[O:2].F[B:6](F)F → C/[O+:3]=[C:4]1/CO[C:1]([O:2][B-:6](F)(F)F)=[C:5]1C (two become one): broken C1–O3; formed C1–C5, O2–B6, O3–C4; barrier 92.6 kcal/mol